Reactions found by calculation (electronic energies, gas phase; products apart; closed-shell steps only)

C[CH:3](C1=[CH:4]C1)[CH2:2][CH3:1]>>C[CH:3]=C1C[CH2:4]1.[CH2:1]=[CH2:2]
broken C1-H5, C2-C3; formed C4-H5
activation energy 52.9 ± 0.4 kcal/mol   energy change 13.1 ± 0.3 kcal/mol

CCC(C)[C:1]1=[CH:2][CH2:3]1>>CCC(C)[C:1]#[C:2][CH3:3]
broken C1-C3, C2-H4; formed C3-H4
activation energy 63.1 ± 2.0 kcal/mol   energy change -22.2 ± 0.3 kcal/mol

C[CH2:1][CH:2](C)C1=C[CH2:3]1>>C[CH3:1].C[CH:2]=C1C=[CH:3]1
broken C1-C2, C3-H4; formed C1-H4
activation energy 79.1 ± 2.0 kcal/mol   energy change 29.3 ± 0.3 kcal/mol

CC[CH:1](C1=C[CH2:3]1)[CH3:2]>>CC[CH:1]=C1C=[CH:3]1.[CH4:2]
broken C1-C2, C3-H4; formed C2-H4
activation energy 81.3 ± 2.0 kcal/mol   energy change 27.1 ± 0.3 kcal/mol

---

C=C(CC)[CH2:1][CH2:2][Br:3]>>C=C(CC)[CH:1]=[CH2:2].[BrH:3]
broken C1-H4, C2-Br3; formed Br3-H4
activation energy 58.3 ± 0.6 kcal/mol   energy change 17.5 ± 0.5 kcal/mol

CC[C:2](C[CH2:3][Br:4])=[CH2:1]>>CC[C:2]1([CH2:1][Br:4])C[CH2:3]1
broken C3-Br4; formed C1-Br4, C2-C3
activation energy 63.9 ± 0.5 kcal/mol   energy change 4.6 ± 0.5 kcal/mol

C=C(C[CH3:1])C[CH2:2][Br:3]>>C=C1C[CH2:1][CH2:2]C1.[BrH:3]
broken C1-H4, C2-Br3; formed C1-C2, Br3-H4
activation energy 72.2 ± 0.5 kcal/mol   energy change 5.5 ± 0.5 kcal/mol

BrCC[C:2](C[CH3:3])=[CH2:1]>>BrCC[C:2]1([CH3:1])C[CH2:3]1
broken C3-H4; formed C1-H4, C2-C3
activation energy 84.1 ± 2.1 kcal/mol   energy change 5.6 ± 0.5 kcal/mol

C[CH2:3][C:2](CCBr)=[CH2:1]>>BrCC[C:2]#[CH:1].C[CH3:3]
broken C1-H4, C2-C3; formed C3-H4
activation energy 117.2 ± 0.5 kcal/mol   energy change 36.1 ± 0.5 kcal/mol

---

O[C:2](CCO[SiH3:1])=[O:3]>>O[CH:2]1CCO[SiH2:1][O:3]1
broken Si1-H4; formed Si1-O3, C2-H4
activation energy 45.5 ± 0.5 kcal/mol   energy change -23.7 ± 0.5 kcal/mol

O=[C:2](CCO[SiH3:1])[OH:3]>>O=[CH:2]CCO[SiH2:1][OH:3]
broken Si1-H4, C2-O3; formed Si1-O3, C2-H4
activation energy 51.5 ± 0.5 kcal/mol   energy change -23.1 ± 0.5 kcal/mol

OC([CH2:4][CH2:1][O:2][SiH3:3])=[O:5]>>OC(=[CH2:4])[O:5][SiH3:3].[CH2:1]=[O:2]
broken C1-C4, O2-Si3; formed Si3-O5
activation energy 52.8 ± 0.5 kcal/mol   energy change 45.2 ± 0.5 kcal/mol

OC([CH2:1]CO[SiH3])=[O:2]>>OC(=[CH:1]CO[SiH3])[OH:2]
broken C1-H3; formed O2-H3
activation energy 75.0 ± 0.5 kcal/mol   energy change 26.5 ± 0.5 kcal/mol

O=[C:2]([CH2:1]CO[SiH3])[OH:3]>>O=[C:2]=[O:3].[SiH3]OC[CH3:1]
broken C1-C2, O3-H4; formed C1-H4
activation energy 76.9 ± 0.5 kcal/mol   energy change -5.3 ± 0.5 kcal/mol

O=[C:2](CCO[SiH3:1])[OH:3]>>O=[C:2]1CCO[SiH2:1]1.[OH2:3]
broken Si1-H4, C2-O3; formed Si1-C2, O3-H4
activation energy 80.7 ± 0.5 kcal/mol   energy change 20.7 ± 0.5 kcal/mol